Calculated reaction energies (electronic energies, gas phase; products apart; closed-shell steps only; ±0.7 kcal/mol)

{
  "reactant": "CC(C(C)(C)N)C(C)(C)S",
  "reactions_kcal_mol": [
    {
      "product": "CC(C)=S.CCC(C)(C)N",
      "reaction_energy": 11.7
    },
    {
      "product": "CC(C)=N.CCC(C)(C)S",
      "reaction_energy": 8.1
    },
    {
      "product": "C=C(C)S.CCC(C)(C)N",
      "reaction_energy": 16.1
    }
  ]
}